Loss of hydrogen bromide, calculated barrier and reaction energy (gas phase, no zero-point energy; reactants and products apart; closed-shell steps only; machine-learned potential, ±2 kJ/mol)

(barrier, reaction energy; kJ/mol)
CC1(Br)ONC=C1F | Br.Cc1oncc1F | 59 | -42
CC1=CC=NC1.OC1(Br)CC=N1 | Br.CC1=CC=NC1.O=C1CC=N1 | 150 | +25
C=N[C@H](C)[C@H](O)Br | Br.C=N/C(C)=C\O | 163 | +63
N=C1CCC(Br)C1 | Br.N=C1C=CCC1 | 213 | +69
C=C(CC)CCBr | Br.C=CC(=C)CC | 244 | +73
C=C(CC)CCBr | Br.C=C1CCCC1 | 302 | +23